Calculated start, saddle point and product (gas phase, no zero-point energy; machine-learned potential, ±0.03 eV)

C=C(ON)/C(C)=C/N → C/C(C=[NH2+])=C(\C)O[NH-] ([1,4] hydrogen shift)

Reactant (Å):
C 0.97 0.15 -1.88
C 0.01 0.18 -0.94
O -1.27 0.61 -1.16
N -1.50 0.98 -2.52
C 0.21 -0.22 0.46
C 1.56 -0.75 0.84
C -0.80 -0.09 1.34
N -0.76 -0.47 2.68
H 1.96 -0.19 -1.62
H 0.76 0.45 -2.89
H -2.44 0.62 -2.69
H -1.59 1.99 -2.49
H 2.33 0.02 0.78
H 1.56 -1.16 1.85
H 1.86 -1.56 0.17
H -1.75 0.28 1.01
H -1.43 0.01 3.26
H 0.15 -0.49 3.11

Transition state (Å), 1.79 eV above it:
C 0.71 0.39 -1.97
C -0.20 0.09 -0.93
O -1.46 0.35 -1.22
N -1.57 0.85 -2.56
C 0.10 -0.24 0.44
C 1.47 -0.75 0.78
C -0.85 -0.09 1.39
N -0.70 -0.41 2.72
H 1.74 0.54 -1.67
H 0.61 -0.19 -2.88
H -2.36 1.49 -2.43
H -0.18 1.23 -2.48
H 2.15 0.05 1.08
H 1.43 -1.48 1.59
H 1.92 -1.25 -0.08
H -1.83 0.27 1.11
H -1.37 -0.02 3.36
H 0.23 -0.49 3.08

Product (Å), at +1.05 eV:
C 0.75 0.39 -2.03
C -0.23 0.18 -0.94
O -1.47 0.37 -1.24
N -1.77 0.79 -2.52
C 0.08 -0.16 0.43
C 1.45 -0.65 0.77
C -0.87 -0.01 1.39
N -0.70 -0.36 2.72
H 1.77 0.23 -1.70
H 0.51 -0.26 -2.87
H -2.79 0.81 -2.44
H 0.63 1.40 -2.41
H 2.12 0.15 1.08
H 1.40 -1.38 1.59
H 1.91 -1.17 -0.07
H -1.86 0.34 1.13
H -1.34 0.07 3.36
H 0.24 -0.39 3.07

Changing bonds at start, saddle and product (Å; atoms numbered as listed): N4–H12 1.02, 1.44, 2.48; C1–H12 3.22, 1.33, 1.09